Calculated start, saddle point and product (gas phase, no zero-point energy; from a machine-learned potential, ±5 kJ/mol)

O=NC1CCCO1 → O=CCC/C=N\O

14
reactant, positions in Å
O -0.132 0.301 -2.359
N -1.210 0.305 -1.817
C -1.194 -0.307 -0.424
C 0.037 -1.139 -0.099
C 0.939 -0.173 0.691
C 0.198 1.159 0.605
O -1.179 0.811 0.426
H -2.151 -0.809 -0.315
H -0.255 -1.997 0.500
H 0.513 -1.497 -1.008
H 1.938 -0.102 0.267
H 1.028 -0.491 1.727
H 0.255 1.765 1.503
H 0.545 1.748 -0.247

14
transition state, 169 kJ/mol above the reactant
O 0.069 0.812 -1.817
N -1.182 0.366 -1.658
C -1.217 -0.356 -0.439
C 0.002 -1.188 -0.040
C 0.939 -0.200 0.689
C 0.147 1.079 0.630
O -1.151 0.805 0.516
H -2.189 -0.810 -0.299
H -0.309 -1.995 0.618
H 0.465 -1.612 -0.926
H 1.909 -0.098 0.207
H 1.099 -0.507 1.722
H 0.375 2.020 1.107
H 0.377 1.256 -0.863

14
product, -77 kJ/mol relative to the reactant
O 0.478 -0.023 -2.328
N -0.893 0.064 -2.010
C -1.120 -0.401 -0.844
C -0.092 -0.973 0.082
C 0.733 0.116 0.763
C -0.075 0.963 1.704
O -1.256 0.810 1.909
H -2.156 -0.340 -0.541
H -0.594 -1.573 0.838
H 0.576 -1.614 -0.489
H 1.194 0.774 0.024
H 1.557 -0.316 1.338
H 0.482 1.762 2.224
H 0.497 0.322 -3.222

Changing bonds at start, saddle and product (Å; atoms numbered as listed): C3–O7 1.40, 1.50, 3.01; C6–H14 1.09, 1.52, 5.00; O1–H14 2.65, 1.10, 0.96


C/C(O[S+]=O)=C(\N)[O-] → C=C(OSO)C(N)=O ([1,5] hydrogen shift)

13
reactant, positions in Å
C -0.736 -0.647 0.723
C -0.105 0.021 -0.451
O -0.635 0.027 -1.656
S -1.946 -0.626 -2.344
O -2.746 -1.445 -1.433
O 1.652 1.304 -1.382
C 1.138 0.812 -0.395
N 1.697 0.912 0.854
H -1.478 -1.373 0.414
H -1.235 0.083 1.367
H 0.027 -1.153 1.315
H 2.456 1.567 0.928
H 1.146 0.757 1.677

13
transition state, 71 kJ/mol above the reactant
C -0.941 -0.311 0.656
C -0.200 0.290 -0.368
O -0.763 0.628 -1.506
S -2.261 -0.182 -1.804
O -1.986 -1.577 -1.214
O 1.925 0.489 -1.419
C 1.296 0.469 -0.384
N 1.860 0.577 0.851
H -1.459 -1.291 -0.043
H -1.951 0.101 0.759
H -0.424 -0.569 1.568
H 2.839 0.802 0.877
H 1.299 0.814 1.647

13
product, -42 kJ/mol relative to the reactant
C -0.736 -0.174 0.948
C -0.120 0.189 -0.177
O -0.678 0.264 -1.433
S -2.246 -0.182 -1.637
O -2.143 -1.805 -1.746
O 2.013 0.231 -1.227
C 1.349 0.510 -0.255
N 1.865 1.084 0.871
H -2.200 -2.184 -0.862
H -1.784 -0.427 0.969
H -0.167 -0.230 1.862
H 2.821 1.385 0.808
H 1.260 1.579 1.498

Bond lengths, start to saddle to product (Å; atoms in order): C1–H9 1.08, 1.31, 3.08; O5–H9 2.24, 1.32, 0.96